Cycloaddition, calculated (electronic energies, gas phase; relative to separate molecules; machine-learned potential, ±0.9 kcal/mol)

barrier, reaction energy in kcal/mol
ClCc1ccncc1.O=[O+][O-]>>ClCC1=CC=N[C@@H]2OOO[C@H]12  11.6  -26.7
C=[N+](C)[O-].ClCc1ccc(Cl)cc1>>CN1C[C@@]2(Cl)C=CC(CCl)=C[C@H]2O1  25.4  +1.1
ClCc1ccncc1.O=[O+][O-]>>ClC[C@@]12C=CN=C[C@@H]1OOO2  12.4  -22.6
C=[N+](C)[O-].ClCOc1ccccc1>>CN1C[C@@H]2C=CC=C[C@]2(OCCl)O1  26.8  -4.1
C#[N+][O-].COc1ccc(CCl)cc1>>COC1=CC=C(CCl)[C@@H]2ON=C[C@H]12  20.5  -17.1
C=[N+](C)[O-].ClCOc1ccccc1>>CN1C[C@@H]2C(OCCl)=CC=C[C@@H]2O1  24.6  +1.2